Loss of water, calculated reaction energy and barrier (gas phase, electronic energies; products apart; closed-shell steps only; ±0.6 kcal/mol)

(reaction energy, barrier; kcal/mol)
CN=C=C1C=CCN1O>>CN=C=C1C=CC=N1.O  -37.5  38.4
C[C@]1(O)NC[C@H](N)O1>>CC1=NCC(N)O1.O  3.9  46.1
N[C@]1(O)O[C@H](C(Br)Br)/C1=C/[SiH3]>>N=C1OC(C(Br)Br)/C1=C/[SiH3].O  11.6  54.0
C[C@H](O)C[C@](N)([SiH3])ON>>C/C=C/C(N)([SiH3])ON.O  13.1  71.0
C=CC(C)(O)C(=O)OCCC>>C=C=C(C)C(=O)OCCC.O  23.9  77.8
OC[C@]1(O)CS[C@@H]1S>>O.O/C=C1\CSC1S  14.4  80.8